Lowest calculated barriers found (gas phase, no zero-point energy; products apart)

**C=CC(Cl)(CN)C(=O)CF**

| product | reaction energy (kJ/mol) | barrier (kJ/mol) | kind |
|---|---|---|---|
| C=C/C(Cl)=C(/O)CF.C=N | 107 ± 3 | 178 ± 3 |  |
| C/C=C(/Cl)C(=O)CF.C=N | 93 ± 3 | 191 ± 3 |  |
| C=C[C@@]1(Cl)CN[C@]1(O)CF | 34 ± 3 | 211 ± 3 |  |
| C=C/C(=C\N)C(=O)CF.Cl | 23 ± 3 | 224 ± 3 | loss of hydrogen chloride |
| C=C=C(CN)C(=O)CF.Cl | 100 ± 3 | 280 ± 3 | loss of hydrogen chloride |
| C=CC(Cl)(CN)/C(O)=C\F | 41 ± 3 | 304 ± 3 | [1,3] hydrogen shift |

**CCC(=C=C=O)C(C)O**

| product | reaction energy (kJ/mol) | barrier (kJ/mol) | kind |
|---|---|---|---|
| CC[C@@]1(C=C=O)O[C@@H]1C | -6 ± 2 | 170 ± 2 |  |
| CC=O.CCC#CC=O | 79 ± 2 | 210 ± 2 | loss of acetaldehyde |
| C=C.CC(O)C#CC=O | 146 ± 2 | 256 ± 2 | loss of ethylene |
| C=CO.CCC#CC=O | 118 ± 2 | 257 ± 2 |  |
| C=CC(=C=C=O)CC.O | 60 ± 2 | 309 ± 2 | loss of water |
| CCC1=CC(=O)OC1C | -200 ± 2 | 314 ± 2 |  |
| CC/C(C#CO)=C(/C)O | 56 ± 2 | 335 ± 2 | [1,5] hydrogen shift |
| CC=O.CCC=C=C=O | 78 ± 2 | 388 ± 2 | loss of acetaldehyde |
| C.CCC(=C=C=O)C=O | 54 ± 2 | 390 ± 2 | loss of methane |
| CC(O)C1=CC(=O)CC1 | -153 ± 2 | 409 ± 2 |  |